Lowest calculated barriers found (gas phase, no zero-point energy; relative to separate molecules; products apart, ions in contact; closed-shell steps only; machine-learned potential)

From CN[C@H](S)[Si@@H](C)[C@@](C)(N)OC
1. C/[NH+]=C/[Si@@H](C)[C@@](C)(N)OC.[SH-]; reaction energy 107 ± 3 kJ/mol   Ea = 137 ± 3 kJ/mol  (dissociation)
2. C[NH2+][C@H]([S-])[Si@@H](C)[C@@](C)(N)OC; reaction energy 59 ± 3 kJ/mol   Ea = 137 ± 3 kJ/mol  ([1,3] hydrogen shift)

From CC1=CCCN=C1Br
1. CC1=C(Br)N=CCC1; reaction energy 11 ± 2 kJ/mol   Ea = 196 ± 2 kJ/mol  ([1,5] hydrogen shift)
2. C=C/C(C)=C(/Br)N=C; reaction energy 109 ± 2 kJ/mol   Ea = 203 ± 2 kJ/mol  (ring opening)
3. CC1=C(Br)NCC=C1; reaction energy 22 ± 2 kJ/mol   Ea = 210 ± 2 kJ/mol  ([1,5] hydrogen shift)
4. CC1=C(Br)N2CC2C1; reaction energy 92 ± 2 kJ/mol   Ea = 280 ± 3 kJ/mol
5. C[C@H]1[C@@H]2CC=N[C@]12Br; reaction energy 57 ± 2 kJ/mol   Ea = 297 ± 2 kJ/mol
6. C[C@]12C=CCN1[C@@H]2Br; reaction energy 90 ± 2 kJ/mol   Ea = 322 ± 2 kJ/mol

From CC1C=C1CCl.ClC1CONS1
1. C[C@H]1C[C@]1(CCl)N1OC[C@@H](Cl)S1; reaction energy -188 ± 4 kJ/mol   Ea = 250 ± 4 kJ/mol  (addition)

From CC(C)[C@]1(C)N=C[C@H]1Br
1. C/C(=N\C=C\Br)C(C)C; reaction energy -19 ± 3 kJ/mol   Ea = 138 ± 3 kJ/mol  (ring opening)
2. C=CC.CC1=NCC1Br; reaction energy 100 ± 3 kJ/mol   Ea = 267 ± 3 kJ/mol  (loss of propene)
3. C#N.C/C(=C\Br)C(C)C; reaction energy 13 ± 3 kJ/mol   Ea = 286 ± 9 kJ/mol  (retro-[2+2] cycloaddition)
4. C[C@@H]1C[C@H]2N[C@]1(C)[C@@H]2Br; reaction energy -16 ± 3 kJ/mol   Ea = 289 ± 9 kJ/mol
5. [C-]#[N+]C(C)(CBr)C(C)C; reaction energy -20 ± 3 kJ/mol   Ea = 311 ± 3 kJ/mol

From CC1[S+]([BH-]2CC2=C=C=S)C1(C)O
1. C[C@H]1SBC(=C=C=S)C[C@]1(C)O; reaction energy -243 ± 4 kJ/mol   Ea = 80 ± 4 kJ/mol
2. C=C=C=C=S.C[C@H]1BS[C@]1(C)O; reaction energy -43 ± 4 kJ/mol   Ea = 148 ± 4 kJ/mol

From CCCN(O)C(N)=C=O
1. N=C1C(O)CCCN1O; reaction energy -149 ± 3 kJ/mol   Ea = 193 ± 3 kJ/mol
2. CCCN=O.NC#CO; reaction energy 201 ± 3 kJ/mol   Ea = 230 ± 3 kJ/mol
3. CCCN1OC(=O)C1N; reaction energy -117 ± 3 kJ/mol   Ea = 240 ± 3 kJ/mol
4. CCCC(=O)/C(N)=N/O; reaction energy -188 ± 3 kJ/mol   Ea = 250 ± 3 kJ/mol  ([1,3] shift of a group)
5. CCCN1OC(O)=C1N; reaction energy 27 ± 3 kJ/mol   Ea = 274 ± 3 kJ/mol

From CC1(S)C=CC=C1O
1. C[C@]12CC=C[C@@]1(O)S2; reaction energy 0 ± 2 kJ/mol   Ea = 149 ± 2 kJ/mol
2. CC1=C(O)C=CC1S; reaction energy -4 ± 2 kJ/mol   Ea = 150 ± 2 kJ/mol  ([1,5] shift of a group)
3. CC1(O)C=CC=C1S; reaction energy 7 ± 2 kJ/mol   Ea = 197 ± 2 kJ/mol  ([1,5] shift of a group)
4. CC1C=CC(O)=C1S; reaction energy -18 ± 2 kJ/mol   Ea = 209 ± 2 kJ/mol  ([1,5] shift of a group)
5. CC1(S)CC=CC1=O; reaction energy -56 ± 2 kJ/mol   Ea = 382 ± 2 kJ/mol  ([1,5] hydrogen shift)

From C#C[C@H]1C[C@H]1F.CN1CC=C1F
1. CN1C=C[C@]1(F)/C=C/[C@H]1C[C@H]1F; reaction energy -166 ± 4 kJ/mol   Ea = 163 ± 4 kJ/mol  (addition)
2. C=C([C@H]1C[C@H]1F)[C@@]1(F)C=CN1C; reaction energy -163 ± 4 kJ/mol   Ea = 166 ± 4 kJ/mol  (addition)